[R]C=C=C with formic acid (addition): calculated barriers for 6 substituents R (electronic energies, gas phase; relative to separate molecules; lowest routes found; machine-learned potential)

R = fluoromethyl: C=C=CCF.O=CO → C/C(=C\CF)OC=O

R,barrier / kcal/mol,reaction energy / kcal/mol
chloromethyl,33.4 ± 0.6,-27.4 ± 0.6
oxiranyl,33.4 ± 0.4,-27.0 ± 0.4
fluoromethyl,33.6 ± 0.6,-27.1 ± 0.6
formyl,33.7 ± 0.4,-25.9 ± 0.3
methylthio,34.7 ± 0.6,-26.7 ± 0.6
trifluoromethoxy,35.2 ± 0.8,-29.7 ± 0.8